Calculated barriers for different R in [R]C=C with hydroxyborane (addition) (electronic energies, gas phase; relative to separate molecules; lowest routes found; ±0.5 kcal/mol)

R = trimethylsilyl: BO.C=C[Si](C)(C)C → C[Si](C)(C)CCBO

| R | barrier (kcal/mol) | reaction energy (kcal/mol) |
|---|---|---|
| trimethylsilyl | 11.2 | -33.1 |
| methyl | 12.1 | -33.1 |
| allyl | 12.1 | -33.8 |
| 2-oxopropyl | 12.3 | -33.7 |
| chloromethyl | 12.4 | -35.4 |
| cyanomethyl | 14.4 | -34.6 |
| fluoro | 16.1 | -35.2 |
| methylsulfinyl | 16.9 | -36.5 |